Calculated reaction path (gas phase, no zero-point energy; ±3 kJ/mol)

C[C@H]1C=CC[Si@@](C)(Cl)C1 → C=C[C@@H]1[C@H](C)C[Si@]1(C)Cl ([1,3] shift of a group)

Start (Å)
C 0.01 2.75 0.33
C -0.17 1.30 -0.12
C 1.09 0.82 -0.80
C 1.71 -0.36 -0.70
C 1.30 -1.55 0.13
Si -0.49 -1.37 0.60
C -1.63 -1.85 -0.78
Cl -0.93 -2.55 2.24
C -0.62 0.42 1.06
H 0.82 2.82 1.06
H 0.26 3.40 -0.51
H -0.90 3.12 0.79
H -0.96 1.29 -0.88
H 1.54 1.55 -1.46
H 2.61 -0.49 -1.29
H 1.91 -1.62 1.04
H 1.48 -2.48 -0.42
H -2.67 -1.64 -0.53
H -1.37 -1.28 -1.68
H -1.54 -2.91 -1.01
H 0.04 0.59 1.91
H -1.62 0.71 1.38

Saddle point (Å), 231 kJ/mol above the start
C 0.85 2.38 0.63
C -0.12 1.41 -0.04
C 0.51 0.38 -0.96
C 1.38 -0.63 -0.46
C 1.66 -0.93 0.86
Si -0.63 -1.06 0.04
C -1.75 -1.65 -1.33
Cl -0.80 -2.74 1.30
C -0.97 0.54 0.94
H 1.60 1.85 1.22
H 1.37 2.98 -0.11
H 0.31 3.06 1.30
H -0.81 2.00 -0.65
H 0.50 0.51 -2.03
H 1.73 -1.35 -1.20
H 1.47 -0.24 1.67
H 2.13 -1.87 1.11
H -2.67 -2.07 -0.92
H -1.97 -0.84 -2.02
H -1.25 -2.45 -1.89
H -0.64 0.57 1.97
H -2.02 0.82 0.92

Product (Å), 102 kJ/mol from the start
C 0.77 2.20 0.41
C -0.14 1.09 -0.09
C 0.54 -0.18 -0.74
C 1.84 -0.65 -0.18
C 2.25 -0.65 1.09
Si -0.99 -1.09 -0.10
C -2.35 -1.29 -1.34
Cl -0.70 -2.90 0.82
C -1.07 0.43 0.97
H 1.42 1.86 1.21
H 1.40 2.57 -0.40
H 0.17 3.03 0.78
H -0.78 1.50 -0.87
H 0.62 -0.09 -1.82
H 2.51 -1.09 -0.92
H 1.66 -0.26 1.90
H 3.22 -1.06 1.35
H -3.28 -1.59 -0.86
H -2.53 -0.34 -1.86
H -2.09 -2.04 -2.08
H -0.55 0.29 1.92
H -2.01 0.95 1.16

Bond lengths, start to saddle to product (Å; atoms in order): C5–Si6 1.86, 2.44, 3.48; C3–Si6 3.05, 2.09, 1.89